Isomers by computed energy, kcal/mol (gas phase, electronic energies; best shapes found; from a machine-learned potential, ±0.7 kcal/mol)

isomer,energy
C=C=C1SCC2(C)[SH+][B-]12C,0.0
C/C=C1/[S+]2[B-]1(C)C2(C)C=S,5.4
CC#C[B-]1(C)[SH+]C1(C)C=S,10.6